Calculated reactions, lowest barriers found (gas phase, no zero-point energy; reactants and products apart; closed-shell steps only; machine-learned potential)

BOCC=N.CC1=C(C=O)S1
- CC1=C(COBOCC=N)S1: activation energy 52 ± 3 kJ/mol   ΔE -210 ± 3 kJ/mol  (addition)
- BOCC(NC=O)S1#CC=1C: activation energy 76 ± 3 kJ/mol   ΔE -47 ± 3 kJ/mol

* * *

N=C1CCC1CCl
- C=C1CCC1=N.Cl: activation energy 257 ± 2 kJ/mol   ΔE +78 ± 2 kJ/mol  (loss of hydrogen chloride)
- C=C.N=C=CCCl: activation energy 260 ± 2 kJ/mol   ΔE +137 ± 2 kJ/mol  (retro-[2+2] cycloaddition)
- N=C1CCCC1Cl: activation energy 293 ± 2 kJ/mol   ΔE -83 ± 2 kJ/mol
- NC1=C(CCl)CC1: activation energy 331 ± 2 kJ/mol   ΔE +15 ± 2 kJ/mol  ([1,3] hydrogen shift)
- N#CCCCCCl: activation energy 342 ± 2 kJ/mol   ΔE -91 ± 2 kJ/mol
- CCC(C#N)CCl: activation energy 351 ± 2 kJ/mol   ΔE -86 ± 2 kJ/mol

* * *

C=C(C(=O)OC)C(C)Br
- Br.C=CC(=C)C(=O)OC: activation energy 213 ± 3 kJ/mol   ΔE +88 ± 3 kJ/mol  (loss of hydrogen bromide)
- COC1=C(C(C)Br)CO1: activation energy 259 ± 3 kJ/mol   ΔE +167 ± 3 kJ/mol  (ring closure (ring of 4))
- C=O.CC(=C=O)C(C)Br: activation energy 281 ± 3 kJ/mol   ΔE +142 ± 3 kJ/mol  (loss of formaldehyde)
- COC1(O)C/C1=C(\C)Br: activation energy 314 ± 3 kJ/mol   ΔE +200 ± 3 kJ/mol
- COC(=O)[C@]1(C)C[C@H]1Br: activation energy 322 ± 9 kJ/mol   ΔE +28 ± 3 kJ/mol
- C=C=C(O)OC.C=CBr: activation energy 377 ± 3 kJ/mol   ΔE +306 ± 3 kJ/mol

* * *

COC/C(Cl)=C(\CN)ON
- C=C(Cl)C(CN)ON.C=O: activation energy 216 ± 3 kJ/mol   ΔE +35 ± 3 kJ/mol  (loss of formaldehyde)
- C=C(Cl)/C(=C/N)ON.CO: activation energy 269 ± 3 kJ/mol   ΔE +33 ± 3 kJ/mol  (loss of methanol)

* * *

O=NC(=O)P(O)CF
- O=C=NO.O=PCF: activation energy 79 ± 9 kJ/mol   ΔE +33 ± 9 kJ/mol
- O=NC(O)(CF)P=O: activation energy 180 ± 9 kJ/mol   ΔE +8 ± 9 kJ/mol
- N=O.O=PCF.[C-]#[O+]: activation energy 186 ± 9 kJ/mol   ΔE +108 ± 9 kJ/mol
- C=P(O)(F)C(=O)N=O: activation energy 234 ± 9 kJ/mol   ΔE -30 ± 9 kJ/mol  ([1,2] shift of a group)

* * *

C#CCONC.CNOC#CBr
- CNOC=C=C/C(=C/Br)ONC: activation energy 128 ± 4 kJ/mol   ΔE -247 ± 4 kJ/mol  (addition)

* * *

CC(C)(CCO)NS
- CC1(C)CCSN1.O: activation energy 255 ± 9 kJ/mol   ΔE -41 ± 2 kJ/mol  (loss of water)
- C=CC(C)(C)NS.O: activation energy 291 ± 2 kJ/mol   ΔE +45 ± 2 kJ/mol  (loss of water)
- C.C/C(CCO)=N\S: activation energy 314 ± 2 kJ/mol   ΔE +25 ± 2 kJ/mol  (loss of methane)
- C=O.CC(C)(C)NS: activation energy 379 ± 2 kJ/mol   ΔE +68 ± 2 kJ/mol  (loss of formaldehyde)

* * *

C=C(Cl)C1([SiH3])CCCO1
- C/C(Cl)=C(/[SiH3])CCC=O: activation energy 213 ± 3 kJ/mol   ΔE -25 ± 3 kJ/mol
- C/C(Cl)=C(\[SiH3])CCC=O: activation energy 304 ± 3 kJ/mol   ΔE -34 ± 3 kJ/mol
- C=CC1([SiH2]Cl)CCCO1: activation energy 328 ± 3 kJ/mol   ΔE -155 ± 3 kJ/mol
- C=C(Cl)/C([SiH3])=C\CCO: activation energy 355 ± 3 kJ/mol   ΔE +26 ± 3 kJ/mol
- C=C(Cl)C1(CCC)O[SiH2]1: activation energy 363 ± 3 kJ/mol   ΔE -25 ± 3 kJ/mol
- C=CCC(O)([SiH3])C(=C)Cl: activation energy 375 ± 3 kJ/mol   ΔE +50 ± 3 kJ/mol
- C[C@]1(Cl)[C@H]2CC[C@]1([SiH3])O2: activation energy 507 ± 3 kJ/mol   ΔE +20 ± 3 kJ/mol

* * *

C=C/C(C)=C(/S)NBr
- C/C(=C/CBr)C(=N)S: activation energy 115 ± 9 kJ/mol   ΔE -112 ± 2 kJ/mol  ([1,5] shift of a group)

* * *

CCC1C=CC(C)(C)NC1
- CCC1=C[CH-]C(C)(C)[NH2+]C1: activation energy 277 ± 3 kJ/mol   ΔE +217 ± 3 kJ/mol  (hydrogen shift)
- C.CCC1C=CC(C)=NC1: activation energy 408 ± 3 kJ/mol   ΔE +43 ± 3 kJ/mol  (loss of methane)

* * *

C=N[C@H]1CCC[C@@H]1ON(C)N
- C=N[C@H]1CCC[C@@H]1O.CN=N: activation energy 171 ± 4 kJ/mol   ΔE -55 ± 3 kJ/mol

* * *

O=C=C=C1BC1
- C=[BH-]C#CC#[O+]: activation energy 3 ± 2 kJ/mol   ΔE -69 ± 2 kJ/mol  (ring opening)
- C=C1BC1=C=O: activation energy 51 ± 2 kJ/mol   ΔE -137 ± 2 kJ/mol  ([1,3] shift of a group)
- BC=C=C=C=O: activation energy 103 ± 2 kJ/mol   ΔE -120 ± 2 kJ/mol